Computed activation energies (gas phase, electronic energies; closed-shell steps only; from a machine-learned potential)

# CN(C)CC(=O)/C=C(\O)CN
* CN(C)C/C(O)=C/C(=O)CN, barrier 15 ± 3 kJ/mol
* CN(C)CC(=O)CC(=O)CN, barrier 289 ± 3 kJ/mol
* CN(C)CC(O)=C=C(O)CN, barrier 334 ± 3 kJ/mol

# CN(C)CC(=O)/C=C\O
* CN(C)C/C(O)=C/C=O, barrier 17 ± 3 kJ/mol
* CN(C)C.O=C=CC=O, barrier 283 ± 3 kJ/mol
* CN1CC(=O)CC(O)C1, barrier 409 ± 3 kJ/mol

# O=C(O)CCC(=O)/C=C(\O)CO
* O=C(O)CC/C(O)=C/C(=O)CO, barrier 13 ± 2 kJ/mol
* OC[C@@]1(O)C=C2CC[C@](O)(O2)O1, barrier 271 ± 2 kJ/mol
* CCC(=O)/C=C(\O)CO.O=C=O, barrier 372 ± 2 kJ/mol

# O=C(/C=C(\O)C1CCC1)CCCO
* O=C(/C=C(\O)CCCO)C1CCC1, barrier 18 ± 2 kJ/mol

# N/C(O)=C\C(=O)CC(F)(F)F
* N=C(O)/C=C(\O)CC(F)(F)F, barrier 37 ± 3 kJ/mol
* NC(=O)/C=C(\O)CC(F)(F)F, barrier 176 ± 3 kJ/mol
* NC(=O)CC(=O)CC(F)(F)F, barrier 194 ± 3 kJ/mol
* N=C=CC(=O)CC(F)(F)F.O, barrier 278 ± 3 kJ/mol
* NC(O)=C=C(O)CC(F)(F)F, barrier 341 ± 3 kJ/mol

# CC/C(O)=C/C(C)=O
* CCC(=O)/C=C(/C)O, barrier 15 ± 1 kJ/mol
* C.CCC(=O)C=C=O, barrier 268 ± 2 kJ/mol
* C=C(O)CC(=O)CC, barrier 324 ± 1 kJ/mol
* C=C(O)/C=C(\O)CC, barrier 330 ± 1 kJ/mol

# CC(=O)/C=C(/O)C(=O)O
* CC1=C[C@@]2(O)O[C@@]2(O)O1, barrier 156 ± 2 kJ/mol
* CC(=O)C1C(=O)C1(O)O, barrier 228 ± 2 kJ/mol
* CC(=O)CC(=O)C(=O)O, barrier 252 ± 2 kJ/mol
* C/C(O)=C\C(=O)C(=O)O, barrier 286 ± 2 kJ/mol
* CC(=O)/C=C/O.O=C=O, barrier 304 ± 2 kJ/mol

# CS/C(O)=C/C(=O)C[Si](C)(C)C
* CSC(=O)/C=C(\O)C[Si](C)(C)C, barrier 3 ± 4 kJ/mol
* CSC(=O)CC(=O)C[Si](C)(C)C, barrier 248 ± 4 kJ/mol
* CS/C(O)=C/C(O)=C/[Si](C)(C)C, barrier 305 ± 4 kJ/mol
* CC(C(=O)C[Si](C)(C)C)C(O)=S, barrier 354 ± 9 kJ/mol

# O=CCC(=O)/C=C(/O)[SiH3]
* O=CCC1=CC(O)[SiH2]O1, barrier 149 ± 3 kJ/mol
* C=C(O)/C=C(/O)[SiH3].[C-]#[O+], barrier 181 ± 3 kJ/mol
* O=CC/C(O)=C/C(O)=[SiH2], barrier 182 ± 3 kJ/mol
* C=COC(O)([SiH3])C=C=O, barrier 229 ± 3 kJ/mol
* O=CCC(=O)CC(=O)[SiH3], barrier 248 ± 3 kJ/mol

# CS(=O)(=O)CC(=O)/C=C(/O)Br
* CS(=O)(=O)CC(=O)CC(=O)Br, barrier 231 ± 3 kJ/mol
* CS(=O)(O)=CC(=O)/C=C(/O)Br, barrier 249 ± 3 kJ/mol
* CS(=O)(=O)/C=C(O)/C=C(/O)Br, barrier 257 ± 3 kJ/mol
* C=S(C)(=O)OC(O)(Br)C=C=O, barrier 269 ± 3 kJ/mol
* CS(=O)(=O)C/C(O)=C\C(=O)Br, barrier 276 ± 4 kJ/mol
* C=S(C)(=O)O.O=C=C=C(O)Br, barrier 320 ± 3 kJ/mol
* CS1(=O)=CC(=O)CC(O)(Br)O1, barrier 320 ± 3 kJ/mol

# CC(=O)CCC(=O)/C=C(\O)CF
* CC(=O)CC/C(O)=C/C(=O)CF, barrier 17 ± 4 kJ/mol
* C=C1CCC(O)(/C=C(\O)CF)O1, barrier 253 ± 4 kJ/mol
* CC1=CCC(=O)CC(O)(CF)O1, barrier 264 ± 4 kJ/mol
* CC(=O)CCC(O)=C=C(O)CF, barrier 331 ± 4 kJ/mol
* C=C(O)CCC(=O)/C=C(\O)CF, barrier 344 ± 4 kJ/mol

# N#C/C(O)=C\C(=O)CCc1ccccc1
* N#C[C@@]1(O)[C@@H]2C=C[C@H]3C=C2CCC(=O)[C@H]31, barrier 253 ± 4 kJ/mol
* N#CC(=O)CC(=O)CCc1ccccc1, barrier 260 ± 4 kJ/mol